Computed reactions, easiest found (gas phase, no zero-point energy; products in contact; ±1.6 kJ/mol)

reaction, reaction energy, barrier (kJ/mol)
CC([O-])(O)CCF>>CC1(O)CCO1.[F-]  70  115
CC([O-])(O)CCF>>C=C.CC(=O)O.[F-]  -10  123
CC([O-])(O)CCF>>C=CC(C)(O)O.[F-]  -79  186
CC([O-])(O)CCF>>[CH2-]C(O)(O)CCF  129  194
COC(=O)CC(C)([O-])O>>C=C(O)OC.CC(=O)[O-]  -46  35
COC(=O)CC(C)([O-])O>>C=C([O-])OC.CC(=O)O  13  39
COC(=O)CC(C)([O-])O>>CO/C([O-])=C/C(C)=O.O  -57  81
COC(=O)CC(C)([O-])O>>CO/C([O-])=C/C(C)(O)O  -10  134
COC(=O)CC(C)([O-])O>>[CH2-]C(O)(O)CC(=O)OC  140  203
CC(=O)OCC(C)([O-])O>>C=C([O-])OCC(C)(O)O  -10  59
CC(=O)OCC(C)([O-])O>>C.CC(=O)OCC(=O)[O-]  -94  173
CC(=O)OCC(C)([O-])O>>CC(=O)O[CH-]C(C)(O)O  115  185
CC(=O)OCC(C)([O-])O>>CC(=O)[O-].CC1(O)CO1  27  201
CC(=O)OCC(C)([O-])O>>[CH2-]C(O)(O)COC(C)=O  135  202